Calculated relative energies of isomers, eV (gas phase, electronic energies; best shapes found; ±0.03 eV)

CN(C)C1=CNC1=O < CN(C)C(=C=O)C=N < C=[N+](C)/C(C=N)=C/[O-] < C[N-]C(=C=O)/C=[NH+]\C
0.00, 0.02, 0.14, 1.19

---

C/C=C(/CC)C(=O)Cl < CC[C@H]1C(=O)C[C@H]1Cl < CCC(=C=O)C(C)Cl < CC(Cl)C1(C=O)CC1
0.00, 0.42, 0.44, 0.58

---

C=CP[N+]1=C(C(C)C)SO[BH2-]1 < C=CPBNC(=S=O)C(C)C < C=CP[BH2-][N+]1=C(C(C)C)SO1
0.00, 0.63, 3.51

---

C=C(CF)CCC#N < C=C1C/C(=C\F)CN1 < C=C=NCC(=C)CF < C#CN1CC1(C)CF
0.00, 0.44, 1.37, 2.37

---

CC1=NC(N)=NC1=C=O < C=C1N=C(N)N=C1C=O < CC1=NC(=N)NC1=C=O < C=c1[nH]c(N)nc1=C=O < C=c1nc(N)[nH]c1=C=O
0.00, 0.19, 0.59, 0.69, 0.83

---

NC1=C[C@H]2COC[C@@H]1N2 < N=CC1(N)C=CCOC1 < N[C@@]12C[C@H]3COC[C@@H]1N32 < [NH-]C1=C[C@H]2COC[C@@H]1[NH2+]2 < NC1=C[C@H]2[CH-]OC[C@@H]1[NH2+]2
0.00, 0.20, 0.99, 1.88, 2.98